Calculated reactions (gas phase, electronic energies; relative to separate molecules)

CC[OH:3].N#CC[C:1]#[N:2]>>CC[O:3][C:1](CC#N)=[NH:2]
broken O3-H4; formed C1-O3, N2-H4
energy change -17.6 ± 0.6 kcal/mol; activation energy 50.9 ± 0.6 kcal/mol

CC[OH:2].N#CCC#[N:1]>>CC[O:2][NH:1][C]CC#N
broken O2-H3; formed N1-O2, N1-H3
energy change 60.8 ± 0.6 kcal/mol; activation energy 79.0 ± 0.6 kcal/mol

N#CC[C:1]#[N:2].OC[CH3:3]>>N#CC[C:1](=[NH:2])[CH2:3]CO
broken C3-H4; formed C1-C3, N2-H4
energy change -14.4 ± 0.6 kcal/mol; activation energy 89.0 ± 0.6 kcal/mol

C[CH2:3]O.N#CC[C:1]#[N:2]>>C[CH:3](O)[C:1](CC#N)=[NH:2]
broken C3-H4; formed C1-C3, N2-H4
energy change -16.2 ± 0.6 kcal/mol; activation energy 89.9 ± 2.1 kcal/mol